Lowest calculated barriers found (gas phase, electronic energies; relative to separate molecules; from a machine-learned potential, ±4 kJ/mol)

reactant: C/C(S)=C(\O)S.C=CC(C)(Cl)Br
product: C[C@@](Cl)(Br)CC[C@@](C)(S)C(O)=S
barrier: 70 kJ/mol
reaction energy: -167 kJ/mol

reactant: C/C(S)=C(\O)S.C=CC(C)(Cl)Br
product: CC(=S)[C@@](O)(S)CC[C@@](C)(Cl)Br
barrier: 93 kJ/mol
reaction energy: -125 kJ/mol

reactant: C/C(S)=C(\O)S.C=CC(C)(Cl)Br
product: CC(=S)[C@@](O)(S)[C@@H](C)[C@@](C)(Cl)Br
barrier: 98 kJ/mol
reaction energy: -104 kJ/mol

---

reactant: CC(N)(N)CO.O=CC1CCO1
product: CC(N)(N)CO[C@@H](O)[C@H]1CCO1
barrier: 128 kJ/mol
reaction energy: -60 kJ/mol

reactant: CC(N)(N)CO.O=CC1CCO1
product: CC(N)(N)COCCC(O)C=O
barrier: 229 kJ/mol
reaction energy: -120 kJ/mol

reactant: CC(N)(N)CO.O=CC1CCO1
product: NC(N)(CO)CCCC(O)C=O
barrier: 324 kJ/mol
reaction energy: -147 kJ/mol